Easiest reactions found, calculated (gas phase, electronic energies; relative to separate molecules; products apart, ions in contact; closed-shell steps only)

From [BH3-]/[O+]=C\C
* BOC=C.[H][H], barrier 104 ± 1 kJ/mol; ΔE = -13 ± 1 kJ/mol  (loss of hydrogen)
* BOCC, barrier 249 ± 2 kJ/mol; ΔE = -165 ± 1 kJ/mol


From CN[SiH2]C1=C(N)C1ON
* CN[SiH2]C1=CC1=N.NO, barrier 200 ± 3 kJ/mol; ΔE = +92 ± 3 kJ/mol
* CN[SiH2]C1C=C1N.N=O, barrier 202 ± 3 kJ/mol; ΔE = +165 ± 9 kJ/mol
* CN[SiH2]C1=CC1N.N=O, barrier 242 ± 3 kJ/mol; ΔE = +153 ± 3 kJ/mol
* CN[SiH]=C=C(N)CON, barrier 262 ± 3 kJ/mol; ΔE = +13 ± 3 kJ/mol


From [NH2+]=CC(CCl)[N+](=O)[O-]
* N/C=C(\CCl)[N+](=O)O, barrier 198 ± 3 kJ/mol; ΔE = -24 ± 3 kJ/mol  ([1,3] hydrogen shift)
* C=C(C=[NH2+])[N+](=O)[O-].Cl, barrier 220 ± 2 kJ/mol; ΔE = +45 ± 2 kJ/mol  (loss of hydrogen chloride)
* N/C(=C/[N+](=O)O)CCl, barrier 379 ± 3 kJ/mol; ΔE = -20 ± 2 kJ/mol
* O=[NH+][O-].[NH2+]=C/C=C/Cl, barrier 444 ± 3 kJ/mol; ΔE = +12 ± 2 kJ/mol


From CCSSC.NOC(=O)C=S
* CSSC(C)S/C=C(\O)ON, barrier 201 ± 3 kJ/mol; ΔE = -25 ± 3 kJ/mol  (addition)


From C=CC1=CNC1.CCN1C=C1C
* CCN1[C@@H]2CC=C3CN[C@@H]3[C@@]21C, barrier 41 ± 4 kJ/mol; ΔE = -329 ± 4 kJ/mol  ([4+2] cycloaddition)


From C[C@@H]1CC(Br)=C([C@H](C)N)O1
* C=CC[C@@H](Br)C(=O)[C@H](C)N, barrier 302 ± 3 kJ/mol; ΔE = +11 ± 3 kJ/mol